Isomers by computed energy, kcal/mol (electronic energies, gas phase; best shapes found; from a machine-learned potential)

C1C[C@H]2CC[C@@H]1C2 < CCC1C=CCC1 < C=C/C=C(\C)CC < C=CCC(=C)CC
0.0, 10.9 ± 0.3, 22.5 ± 0.3, 27.8 ± 0.3

---

Cl[C@H]1C[C@@H]2SCN=C2S1 < Cl[C@H]1CC2=NCS[C@@H]2S1 < C/N=C(/C=S)CC(=S)Cl < C=N[C@@]1(C=S)C[C@H](Cl)S1
0.0, 4.9 ± 0.6, 34.1 ± 0.6, 38.8 ± 0.6

---

C[C@@H](O)N1/C(=N/S)CC[C@@H]1Cl < C/C(O)=N/C(Cl)CC/C=N/S < C[C@@H](O)N1[C@@H](Cl)CC[C@H]1N=S
0.0, 14.2 ± 2.1, 31.6 ± 2.1

---

C/C=C1\CO[SiH2]NC1OC < C=CC(=C)C(N[SiH2]O)OC < C=C(CC)C(N[SiH]=O)OC < CC[C@@]12CO[SiH2]N1[C@H]2OC
0.0, 1.6 ± 0.7, 8.8 ± 0.7, 12.7 ± 0.7